Lowest calculated barriers found (gas phase, no zero-point energy; relative to separate molecules; products apart, ions in contact; closed-shell steps only; machine-learned potential)

Reactions of FB(F)F.O/C=C/CCO

| product | barrier (eV) | reaction energy (eV) | kind |
|---|---|---|---|
| F.O/C=C/CC(O)B(F)F | 2.75 ± 0.03 | +1.47 ± 0.03 |  |


Reactions of CO/N=C1\OCNN(C)C1O

| product | barrier (eV) | reaction energy (eV) | kind |
|---|---|---|---|
| CON1CNN(C)C(O)C1=O | 1.71 ± 0.03 | -0.34 ± 0.03 | [1,3] shift of a group |
| C=NN(C)C(O)C(=O)NOC | 2.04 ± 0.03 | -0.16 ± 0.03 |  |
| C=NN(C)C(O)/C(O)=N/OC | 2.29 ± 0.03 | -0.01 ± 0.03 |  |
| C/[N+](=C\O)NCOC#N.C[O-] | 3.46 ± 0.09 | +3.25 ± 0.09 | loss of methoxide |
| CNNCO/C(C=O)=N\OC | 3.57 ± 0.03 | +0.74 ± 0.03 |  |


Reactions of CC(C)/C=C\O.F

| product | barrier (eV) | reaction energy (eV) | kind |
|---|---|---|---|
| CC(C)CC(O)F | 1.62 ± 0.02 | -0.85 ± 0.02 | addition |
| CC(C)C(F)CO | 2.28 ± 0.02 | -0.53 ± 0.02 | addition |


Reactions of C=C1CC(N)N1OCBr

| product | barrier (eV) | reaction energy (eV) | kind |
|---|---|---|---|
| C/C(CC=N)=N\OCBr | 1.20 ± 0.03 | -0.79 ± 0.03 |  |
| C=C(CC=N)NOCBr | 1.52 ± 0.03 | -0.22 ± 0.03 |  |
| C=O.NC1CC(CBr)=N1 | 2.10 ± 0.09 | -0.79 ± 0.03 | loss of formaldehyde |


Reactions of CS/C([O-])=C(\C)CC(C)=O

| product | barrier (eV) | reaction energy (eV) | kind |
|---|---|---|---|
| CC(=O)CC#C[O-].CSC | 5.48 ± 0.09 | +1.71 ± 0.03 |  |


Reactions of C=CN(C)C(NC)OCC

| product | barrier (eV) | reaction energy (eV) | kind |
|---|---|---|---|
| C=CN(C)/C=N\C.CCO | 2.09 ± 0.03 | +0.68 ± 0.03 | loss of ethanol |
| [CH-]=C[NH+](C)C(NC)OCC | 3.18 ± 0.03 | +2.88 ± 0.03 | [1,3] hydrogen shift |


Reactions of C=C/C=C\OC.O/C=C\Br

| product | barrier (eV) | reaction energy (eV) | kind |
|---|---|---|---|
| CO[C@H]1C=CC[C@H](O)[C@@H]1Br | 1.33 ± 0.03 | -1.79 ± 0.03 | [4+2] cycloaddition |
| CO[C@H]1C=CC[C@H](Br)[C@@H]1O | 1.35 ± 0.03 | -1.78 ± 0.03 | [4+2] cycloaddition |


Reactions of C=[N+](C)[O-].CN(C)/C=C/O

| product | barrier (eV) | reaction energy (eV) | kind |
|---|---|---|---|
| CN1C[C@H](O)[C@@H](N(C)C)O1 | 0.61 ± 0.03 | -1.50 ± 0.03 | [3+2] cycloaddition |
| CN1C[C@H](N(C)C)[C@@H](O)O1 | 0.65 ± 0.03 | -1.59 ± 0.03 | [3+2] cycloaddition |